[1,3] hydrogen shift, calculated barrier and reaction energy (gas phase, electronic energies; closed-shell steps only; machine-learned potential)

(barrier, reaction energy; kcal/mol)
C/C(=C\N)B(N)O>>CC(C=N)B(N)O  70.0 ± 0.5  -0.2 ± 0.5
C=C1CC(=C(O)O)C1>>C=C1CC(C(=O)O)C1  51.3 ± 0.3  -28.5 ± 0.3
C=C(/C=C/O)N(C)SCO>>C=C(CC=O)N(C)SCO  60.6 ± 0.7  -8.3 ± 0.7
CCOP(=O)(O)OP(=O)(O)O>>CCOP(=O)(O)OP(=O)([O-])[OH2+]  49.2 ± 0.8  26.7 ± 0.8
C=C(O)N1C=NNCC1>>CC(=O)N1C=NNCC1  41.7 ± 0.6  -25.7 ± 0.6
C=C(N)CC(C/C=C/C)OC>>C/C=C/CC(CC(C)=N)OC  67.7 ± 0.8  -1.9 ± 0.8
C=C(NN)C(=O)CO>>C=C(NN)/C(O)=C\O  72.3 ± 0.6  10.8 ± 0.6
CC/C(S)=C(\C)CF>>CCC(=S)C(C)CF  55.1 ± 0.6  -3.3 ± 0.6
F[C@@H]1C([SiH3])=CN[C@@H]1S>>F[C@@H]1C([SiH3])=C[NH2+][C@@H]1[S-]  37.4 ± 0.6  30.8 ± 0.6
OC(P)=C=C=CCCl>>OC(=P)C=C=CCCl  45.1 ± 0.6  -13.8 ± 0.6